CN(C)[SiH2]Cl with 19 partners: lowest computed barriers found (gas phase, electronic energies; relative to separate molecules; products apart, ions in contact; from a machine-learned potential, ±3 kJ/mol)

| partner | products | barrier (kJ/mol) | reaction energy (kJ/mol) |
|---|---|---|---|
| trimethylamine | CN(C)[SiH2][N+](C)(C)C.[Cl-] | 78 | 65 |
| imidazole | CN(C)[Si@@H](Cl)[C@H]1C=NCN1 | 160 | -7 |
| phenol | CN(C)[SiH](Cl)Oc1ccccc1.[H][H] | 142 | -89 |
| 1-methoxybutadiene | COC/C=C\C[SiH](Cl)N(C)C | 132 | -105 |
| dimethylborane | CB(C)Cl.CN(C)[SiH3] | 60 | 14 |
| hydroxyborane | CN(C)[SiH2][OH+][BH2-]Cl | 60 | -10 |
| 2-methoxybutadiene | C/C=C(\C[SiH](Cl)N(C)C)OC | 127 | -130 |
| hydrogen sulfide | CN(C)[SiH2]S.Cl | 147 | 46 |
| methylborane | CBCl.CN(C)[SiH3] | 45 | 14 |
| vinyl alcohol | C=CO[SiH](Cl)N(C)C.[H][H] | 141 | -87 |
| methanethiol | CS[SiH2]N(C)C.Cl | 121 | 47 |
| aniline | CN(C)[Si@@H](Cl)[C@H]1C=C[C@H](N)C=C1 | 181 | 28 |
| ammonia | CN(C)[SiH](N)Cl.[H][H] | 162 | -52 |
| phosphaethene | CN(C)CP[SiH2]Cl | 102 | -41 |
| 1,3-butadiene | C/C=C\C[SiH](Cl)N(C)C | 119 | -133 |
| pyridine | CN(C)[Si@@H](Cl)[C@H]1C=CCN=C1 | 163 | 1 |
| furan | CN(C)[Si@@H](Cl)[C@@H]1C=CCO1 | 146 | -28 |
| hydrogen fluoride | CN(C)[SiH2]F.Cl | 104 | -41 |
| boron trifluoride | CN(C)[SiH](F)Cl.FBF | 86 | -16 |